Loss of carbon monoxide, calculated (gas phase, electronic energies; products apart; closed-shell steps only)

(barrier, reaction energy; kJ/mol)
- CO[Si](C)(C)C=O → CO[SiH](C)C.[C-]#[O+]: 207 ± 2, -6 ± 2
- N#C[SiH2]OCCC(=O)O → N#C[SiH2]OCCO.[C-]#[O+]: 476 ± 3, 117 ± 3
- O=C(F)C1=NCCO1 → FC1=NCCO1.[C-]#[O+]: 286 ± 2, 41 ± 2
- COC(=O)[SiH2]OCc1ccc(C#N)cc1 → CO[SiH2]OCc1ccc(C#N)cc1.[C-]#[O+]: 122 ± 4, -58 ± 4
- C/[N+]([O-])=C/O → CNO.[C-]#[O+]: 314 ± 2, 15 ± 1
- CO[SiH2]C=O → CO[SiH3].[C-]#[O+]: 156 ± 1, -10 ± 2